Easiest reactions found, calculated (electronic energies, gas phase; products apart; from a machine-learned potential)

Start: C=C=C1CN(O)N=C1CC
1. C=C=C1CN([O-])[NH+]=C1CC; Ea = 50 ± 1 kcal/mol, energy change 33 ± 2 kcal/mol  ([1,3] hydrogen shift)
2. C=C=C1C=NN=C1CC.O; Ea = 53 ± 1 kcal/mol, energy change -25 ± 1 kcal/mol  (loss of water)
3. C=C=C(C)/C(CC)=N\N=O; Ea = 95 ± 1 kcal/mol, energy change 12 ± 1 kcal/mol